Substituent effects on [R]CC(=O)O with cyclopentadiene (addition), computed (gas phase, electronic energies; relative to separate molecules; lowest routes found; from a machine-learned potential)

R = vinyl: C1=CCC=C1.C=CCC(=O)O → C=C/C=C(/O)OC1CC=CC1

R,barrier / eV,reaction energy / eV
2-thienyl,1.82 ± 0.04,0.41 ± 0.04
vinyl,1.90 ± 0.02,0.41 ± 0.02
hydroxy,2.09 ± 0.02,0.65 ± 0.02
H,2.17 ± 0.02,0.61 ± 0.02
methoxy,2.21 ± 0.02,0.69 ± 0.02